Loss of ethanol: 4 computed examples (gas phase, no zero-point energy; products apart; closed-shell steps only; ±0.6 kcal/mol)

(barrier, reaction energy; kcal/mol)
C=C(OCC)POC → C#CPOC.CCO: 80.5, 29.6
CCOC(F)C=C(C)C → C=C(C)/C=C/F.CCO: 67.2, 23.0
C=C(OCC)POC → C=C=POC.CCO: 63.8, 24.0
CCON(CC)CNC → C/C=N/CNC.CCO: 60.8, -19.7